Calculated reaction path (electronic energies, gas phase; from a machine-learned potential, ±0.6 kcal/mol)

C=C1[C@@H](C)CSC[C@@]1(F)Br → C=C1[C@@H](C)CS[C@@]1(F)CBr

Start (Å)
C -1.208 -0.220 1.578
C -0.753 -0.066 0.335
C 0.322 0.935 -0.044
C 0.683 1.895 1.080
C 1.577 0.189 -0.510
S 1.301 -0.783 -2.003
C -0.079 -1.772 -1.399
C -1.200 -0.914 -0.833
F -1.678 -0.088 -1.817
Br -2.673 -2.131 -0.402
H -0.838 0.395 2.382
H -1.961 -0.954 1.816
H -0.049 1.510 -0.895
H 1.404 2.626 0.720
H -0.193 2.430 1.441
H 1.134 1.367 1.921
H 2.363 0.901 -0.767
H 1.947 -0.453 0.292
H 0.250 -2.465 -0.625
H -0.453 -2.341 -2.249

Saddle point (Å), 45.8 kcal/mol above the start
C -1.657 0.272 1.057
C -0.747 0.248 0.081
C 0.514 1.082 0.016
C 0.948 1.665 1.348
C 1.602 0.208 -0.606
S 0.904 -0.549 -2.095
C -0.189 -1.904 -1.211
C -0.931 -0.692 -1.054
F -1.934 -0.477 -1.865
Br -2.297 -2.991 0.232
H -1.534 0.936 1.901
H -2.501 -0.402 1.036
H 0.330 1.898 -0.692
H 1.879 2.216 1.233
H 0.200 2.357 1.732
H 1.096 0.877 2.086
H 2.462 0.794 -0.924
H 1.935 -0.578 0.071
H 0.342 -2.301 -0.360
H -0.529 -2.599 -1.963

Product (Å), 3.2 kcal/mol from the start
C -1.642 0.296 0.935
C -0.655 0.224 0.044
C 0.561 1.123 0.036
C 1.008 1.601 1.408
C 1.654 0.357 -0.698
S 0.828 -0.431 -2.099
C -0.698 -2.220 -0.819
C -0.698 -0.734 -1.133
F -1.785 -0.468 -1.942
Br -2.315 -2.905 0.021
H -1.597 1.005 1.751
H -2.518 -0.328 0.865
H 0.312 1.989 -0.584
H 1.920 2.190 1.326
H 0.251 2.227 1.876
H 1.201 0.753 2.067
H 2.433 1.012 -1.084
H 2.113 -0.393 -0.054
H 0.123 -2.458 -0.150
H -0.600 -2.780 -1.744

Bond lengths, start to saddle to product (Å; atoms in order): S6–C7 1.80, 1.95, 2.68; C8–Br10 1.96, 2.97, 2.94; S6–C8 2.77, 2.11, 1.83; C7–Br10 2.80, 2.78, 1.95


COCNCS → COC[NH2+]C[S-] ([1,3] hydrogen shift)

Start (Å)
C -0.526 2.277 0.358
O -0.194 0.975 0.783
C -0.739 -0.010 -0.085
N -0.289 -1.312 0.277
C 1.150 -1.492 0.229
S 1.782 -1.568 -1.469
H -1.609 2.433 0.360
H -0.068 2.972 1.055
H -0.147 2.473 -0.649
H -0.428 0.201 -1.113
H -1.831 0.015 -0.027
H -0.632 -1.556 1.196
H 1.707 -0.672 0.685
H 1.401 -2.413 0.747
H 1.045 -2.620 -1.841

Saddle point (Å), 32.7 kcal/mol above the start
C -0.820 2.106 0.622
O -0.386 0.781 0.863
C -0.565 -0.025 -0.268
N 0.011 -1.328 -0.006
C 1.520 -1.339 0.042
S 1.819 -2.025 -1.608
H -1.884 2.133 0.374
H -0.650 2.666 1.535
H -0.252 2.560 -0.194
H -0.049 0.382 -1.142
H -1.628 -0.149 -0.495
H -0.427 -1.768 0.798
H 1.894 -0.332 0.208
H 1.836 -1.988 0.854
H 0.201 -1.971 -1.079

Product (Å), 23.8 kcal/mol from the start
C -0.685 2.142 0.348
O -0.451 0.807 0.770
C -0.619 -0.085 -0.284
N -0.040 -1.358 0.184
C 1.511 -1.365 0.095
S 1.929 -1.538 -1.610
H -1.703 2.257 -0.030
H -0.551 2.775 1.218
H 0.025 2.427 -0.429
H -0.056 0.185 -1.182
H -1.675 -0.240 -0.517
H -0.393 -1.560 1.120
H 1.816 -0.436 0.575
H 1.803 -2.208 0.723
H -0.294 -2.099 -0.474

Bond lengths, start to saddle to product (Å; atoms in order): S6–H15 1.34, 1.70, 2.56; N4–H15 2.82, 1.26, 1.02